Lowest calculated barriers found (gas phase, no zero-point energy; reactants and products apart; closed-shell steps only; from a machine-learned potential)

Start: C=CC1=CN1F.NNC(=O)Br
→ NN(C/C=C1\CN1F)C(=O)Br: activation energy 52.3 ± 0.8 kcal/mol; reaction energy -23.3 ± 0.8 kcal/mol  (addition)


Start: COC(C)(F)C(C)=O
→ C=C(OC)C(C)=O.F: activation energy 51.7 ± 0.6 kcal/mol; reaction energy 16.1 ± 0.6 kcal/mol  (loss of hydrogen fluoride)
→ C=C(O)C(C)(F)OC: activation energy 71.0 ± 0.6 kcal/mol; reaction energy 9.8 ± 0.6 kcal/mol  ([1,3] hydrogen shift)
→ CC(=O)C(C)=O.CF: activation energy 77.8 ± 0.6 kcal/mol; reaction energy 11.1 ± 0.6 kcal/mol  (loss of fluoromethane)
→ [CH]O[C@](C)(F)[C@@H](C)O: activation energy 79.3 ± 0.6 kcal/mol; reaction energy 56.0 ± 0.6 kcal/mol


Start: CC(C)C(S)[SiH2]NO
→ CC(C)C(S)N[SiH2]O: activation energy 46.6 ± 2.1 kcal/mol; reaction energy -72.8 ± 0.6 kcal/mol
→ CC(C)[C@H](S)[Si@@H](N)O: activation energy 47.6 ± 0.6 kcal/mol; reaction energy -87.9 ± 0.6 kcal/mol
→ CC(C)C=S.ON[SiH3]: activation energy 63.4 ± 0.6 kcal/mol; reaction energy 29.8 ± 0.6 kcal/mol
→ CC(C)=C[SiH2]NO.S: activation energy 67.6 ± 0.6 kcal/mol; reaction energy 16.9 ± 0.6 kcal/mol  (loss of hydrogen sulfide)
→ CC(C)C(S)[SiH]=N.O: activation energy 67.7 ± 0.6 kcal/mol; reaction energy -11.9 ± 0.6 kcal/mol  (loss of water)